Loss of hydrogen, calculated barrier and reaction energy (electronic energies, gas phase; products apart; closed-shell steps only; from a machine-learned potential)

(barrier, reaction energy; kJ/mol)
CCC[SiH](S)Br>>CCC[Si](=S)Br.[H][H]  207 ± 2  114 ± 2
C/C(O)=C(\O)F>>C=C(O)C(=O)F.[H][H]  239 ± 2  30 ± 2
C[SiH2]/C(F)=C\N>>C/[SiH]=C(/F)C=N.[H][H]  254 ± 2  214 ± 2
CCCN(S)[SiH](C)Br>>C[Si]1(Br)CCCN1S.[H][H]  338 ± 2  49 ± 2
C/C=N/CO>>C/C=N/C=O.[H][H]  369 ± 2  82 ± 1
CCC[SiH](S)Br>>Br[SiH]1CCCS1.[H][H]  425 ± 9  83 ± 2